Loss of chloromethane, calculated barrier and reaction energy (gas phase, no zero-point energy; products apart; closed-shell steps only)

(barrier, reaction energy; kJ/mol)
CC1=NCCC1(CF)CCl>>CC1=C(CF)CC=N1.CCl  325 ± 3  +93 ± 3
CC/C(C)=C/[SiH2]CCl>>C=C(C=[SiH2])CC.CCl  335 ± 2  +196 ± 2
CC1=NCCC1(CF)CCl>>CC1=NCC/C1=C\F.CCl  345 ± 9  +90 ± 3
CC/C(C)=C/[SiH2]CCl>>C/C=C(/C)C=[SiH2].CCl  402 ± 2  +188 ± 2